Isomers, calculated energies in kJ/mol (gas phase, electronic energies; best shapes found; from a machine-learned potential, ±3 kJ/mol)

isomer,energy
CC(C)(C)[C@H]1C(=O)NC(=O)[C@H]1Cl,0
CC(C)(C)CC(Cl)C(=O)N=C=O,67
CC(C)(C)[C@H]1C(O)=NC(=O)[C@H]1Cl,72

isomer,energy
CCC/C(N)=C(/C#N)CC,0
CCCC(=N)C(C#N)CC,20
CCCC(=N)C(=C=N)CC,106
CC/C=C(\[NH3+])[C-](C#N)CC,219